Isomers by computed energy, kcal/mol (gas phase, no zero-point energy; best shapes found; ±0.5 kcal/mol)

N=C(O)COC=O < O=C1COCON1 < OC1=NOCOC1 < OC1=COCON1 < NOCOC=C=O
0.0, 45.5, 49.4, 67.2, 83.8